Computed reactions and their energies (electronic energies, gas phase; products apart; closed-shell steps only; machine-learned potential, ±0.6 kcal/mol)

{
  "reactant": "O=C1CC(CO)OC1=O",
  "reactions_kcal_mol": [
    {
      "product": "O=C1C[C@@H]2CO[C@@]1(O)O2",
      "reaction_energy": 7.9
    },
    {
      "product": "O=C1O[C@@H]2CO[C@@]1(O)C2",
      "reaction_energy": -0.3
    },
    {
      "product": "O=C1CC(O)COC1=O",
      "reaction_energy": 4.0
    },
    {
      "product": "O=COC1COC(=O)C1",
      "reaction_energy": -13.5
    },
    {
      "product": "O=CC(=O)CC(=O)CO",
      "reaction_energy": 14.6
    },
    {
      "product": "C=O.O=C1CCOC1=O",
      "reaction_energy": 23.7,
      "type": "loss of formaldehyde"
    }
  ]
}

* * *

{
  "reactant": "C/C=C(\\C)C(NC)C(C)C",
  "reactions_kcal_mol": [
    {
      "product": "C=N.CC/C(C)=C/C(C)C",
      "reaction_energy": 17.2
    }
  ]
}

* * *

{
  "reactant": "S=C1OC(S)=C=C2NN12",
  "reactions_kcal_mol": [
    {
      "product": "O=C(S)C#CNN=C=S",
      "reaction_energy": -57.8
    },
    {
      "product": "O=C=S.SC#CC1=NN1",
      "reaction_energy": -40.9,
      "type": "retro-[4+2] cycloaddition"
    },
    {
      "product": "S=C1C=C2NN2C(=S)O1",
      "reaction_energy": -45.2,
      "type": "[1,3] hydrogen shift"
    }
  ]
}

* * *

{
  "reactant": "C[C@@H](O)S[C@@H](O)C(=O)F",
  "reactions_kcal_mol": [
    {
      "product": "C[C@H]1OC(=O)[C@H](O)S1.F",
      "reaction_energy": 1.6,
      "type": "loss of hydrogen fluoride"
    },
    {
      "product": "C[C@H]1O[C@@](O)(F)[C@H](O)S1",
      "reaction_energy": -4.0
    },
    {
      "product": "CC=O.O=C(F)C(O)S",
      "reaction_energy": 14.8,
      "type": "loss of acetaldehyde"
    },
    {
      "product": "CC(O)S.O=CC(=O)F",
      "reaction_energy": 20.7
    },
    {
      "product": "CC=O.F.OC=S.[C-]#[O+]",
      "reaction_energy": 28.9
    }
  ]
}